Calculated start, saddle point and product (gas phase, no zero-point energy; from a machine-learned potential, ±3 kJ/mol)

CO[C@]1(C)CNC[C@@]1(O)N=O → C=C(CNC/C(O)=N/O)OC

Reactant (Å):
C 2.15 1.14 0.61
O 1.27 0.12 1.05
C -0.03 0.15 0.53
C -0.67 1.53 0.63
C -0.85 -0.87 1.32
N -1.84 -1.31 0.35
C -1.05 -1.64 -0.83
C -0.07 -0.46 -0.94
O 1.16 -0.86 -1.42
N -0.73 0.51 -1.87
O -0.04 0.81 -2.82
H 3.14 0.84 0.92
H 2.14 1.25 -0.47
H 1.91 2.10 1.08
H -0.22 2.26 -0.04
H -0.56 1.89 1.65
H -1.73 1.45 0.38
H -0.16 -1.66 1.64
H -1.32 -0.42 2.19
H -2.38 -2.09 0.68
H -1.68 -1.75 -1.71
H -0.43 -2.53 -0.71
H 1.30 -0.36 -2.24

Transition state (Å), 138 kJ/mol above it:
C 2.13 1.29 0.86
O 1.22 0.21 1.12
C -0.05 0.36 0.85
C -0.55 1.61 0.37
C -0.82 -0.86 1.27
N -1.79 -1.32 0.30
C -1.12 -1.90 -0.88
C -0.27 -0.82 -1.47
O 1.07 -0.99 -1.50
N -0.85 0.24 -1.94
O 0.04 1.22 -2.18
H 3.12 0.87 0.99
H 1.99 1.66 -0.15
H 1.97 2.09 1.59
H -0.16 1.70 -0.76
H -0.12 2.47 0.88
H -1.63 1.62 0.30
H -0.07 -1.62 1.53
H -1.36 -0.60 2.19
H -2.40 -2.00 0.72
H -1.88 -2.21 -1.58
H -0.49 -2.76 -0.63
H 1.34 -0.14 -1.91

Product (Å), at -35 kJ/mol:
C 2.08 1.31 2.15
O 1.34 0.12 1.94
C 0.16 0.26 1.28
C -0.36 1.40 0.82
C -0.49 -1.09 1.16
N -1.64 -1.11 0.27
C -1.38 -1.57 -1.09
C -0.50 -0.63 -1.85
O 0.81 -0.75 -1.62
N -1.03 0.20 -2.67
O 0.01 0.97 -3.26
H 2.97 1.02 2.69
H 2.36 1.77 1.20
H 1.50 2.03 2.73
H -0.47 1.58 -3.82
H 0.13 2.35 0.93
H -1.31 1.35 0.31
H 0.29 -1.80 0.84
H -0.80 -1.40 2.16
H -2.37 -1.68 0.67
H -2.33 -1.63 -1.61
H -0.90 -2.55 -1.11
H 1.25 -0.05 -2.12

Changing bonds at start, saddle and product (Å; atoms numbered as listed): C3–C8 1.60, 2.61, 3.32; C4–H15 1.09, 1.21, 4.64; O11–H15 3.13, 1.51, 0.96